Calculated reactions, lowest barriers found (gas phase, no zero-point energy; reactants and products apart; closed-shell steps only; machine-learned potential)

From F.NC(=O)C1=CC(=O)NC1=O
* N/C(O)=C1\C(=O)NC(=O)C1F, barrier 21 ± 1 kcal/mol, energy change 1 ± 1 kcal/mol  (addition)
* NC(O)(F)C1=CC(=O)NC1=O, barrier 35 ± 1 kcal/mol, energy change 5 ± 1 kcal/mol  (addition)
* NC(=O)[C@@H]1C(=O)NC(=O)[C@H]1F, barrier 59 ± 1 kcal/mol, energy change -7 ± 1 kcal/mol  (addition)

From CP(C)C.N=C=NCOC(F)(F)F
* C.CP(C)N=C=NCOC(F)(F)F, barrier 71 ± 1 kcal/mol, energy change -10 ± 1 kcal/mol
* CP(C)C/C(N)=N\COC(F)(F)F, barrier 74 ± 1 kcal/mol, energy change -25 ± 1 kcal/mol  (addition)

From C=[O+][O-].N=C=NCCO
* OCC/N=C1/NCOO1, barrier -3 ± 1 kcal/mol, energy change -61 ± 1 kcal/mol  ([3+2] cycloaddition)
* N=C1OOCN1CCO, barrier 1 ± 1 kcal/mol, energy change -66 ± 1 kcal/mol  ([3+2] cycloaddition)

From CCO.N#CCC1=CC(=O)NC1=O
* CCOC1(O)NC(=O)C=C1CC#N, barrier 38 ± 1 kcal/mol, energy change -1 ± 1 kcal/mol  (addition)

From C/C(CP)=C(\O)C/C=C\O
* CC1=C(O)CCC(O)PC1, barrier 57 ± 2 kcal/mol, energy change -15 ± 1 kcal/mol

From C=COC.CC(=O)CCN=C=N
* COCCC(=N)/N=C/CC(C)=O, barrier 34 ± 1 kcal/mol, energy change -20 ± 1 kcal/mol  (addition)
* COCCN=C=NCCC(C)=O, barrier 62 ± 1 kcal/mol, energy change -15 ± 1 kcal/mol  (addition)